Computed activation energies (electronic energies, gas phase; relative to separate molecules; closed-shell steps only)

Reactant: CC(S)CNN.N/C=C\Cl
Product: C[C@@H](S)CN(N)[C@@H](N)CCl
Barrier: 188 ± 3 kJ/mol

Reactant: CC1(F)N=C1F.C[C@@H]1[SiH2][C@H]1F
Product: C[C@H]([SiH2]F)[C@H](F)C1=N[C@]1(C)F
Barrier: 128 ± 3 kJ/mol

Reactant: CC1(F)N=C1F.C[C@@H]1[SiH2][C@H]1F
Product: C/C(F)=N\[C@H](F)[Si@@H]1[C@@H](C)[C@@H]1F
Barrier: 168 ± 3 kJ/mol

Reactant: C/C=C1\NC1(NC)C(=N)O
Product: C/C=C1\NC1(NC)C(N)=O
Barrier: 144 ± 3 kJ/mol

Reactant: C[C@@]12C=NC[C@]1(Br)O2
Product: CC1(Br)C=NCC1=O
Barrier: 137 ± 2 kJ/mol

Reactant: C[C@@]12C=NC[C@]1(Br)O2
Product: C[C-]1C=NCC(Br)=[O+]1
Barrier: 196 ± 9 kJ/mol

Reactant: C[C@@]12C=NC[C@]1(Br)O2
Product: CC1=CN=CC1(O)Br
Barrier: 241 ± 9 kJ/mol

Reactant: C[C@@]12C=NC[C@]1(Br)O2
Product: CC1=CN=CC(Br)O1
Barrier: 262 ± 3 kJ/mol

Reactant: C[C@@]12C=NC[C@]1(Br)O2
Product: CC1(O)C=NC=C1Br
Barrier: 286 ± 2 kJ/mol

Reactant: C/C(N)=C(/N)CP
Product: C[C@@H](N)[C@@]1(N)CP1
Barrier: 198 ± 2 kJ/mol

Reactant: C/C(N)=C(/N)CP
Product: C=C(N)C(=C)N.P
Barrier: 219 ± 9 kJ/mol

Reactant: CC(Br)C#CCO
Product: CC=C=C(Br)CO
Barrier: 188 ± 2 kJ/mol

Reactant: CC(Br)C#CCO
Product: Br.CC=C=C=CO
Barrier: 208 ± 2 kJ/mol

Reactant: CC(Br)C#CCO
Product: Br.C=CC#CCO
Barrier: 214 ± 2 kJ/mol

Reactant: CC(Br)C#CCO
Product: C=C=C(O)C(C)Br
Barrier: 297 ± 2 kJ/mol

Reactant: CC(Br)C#CCO
Product: C=C=C=C(C)Br.O
Barrier: 299 ± 2 kJ/mol

Reactant: CC(Br)C#CCO
Product: OCC#CCCBr
Barrier: 300 ± 2 kJ/mol

Reactant: CC(Br)C#CCO
Product: C#CC(C)Br.C=O
Barrier: 364 ± 2 kJ/mol

Reactant: C=C1[C@@H](N)[C@@H](C)C[C@@H]1C
Product: C[C@H]1C[C@H](C)[C@@]2(C)N[C@@H]12
Barrier: 332 ± 3 kJ/mol

Reactant: C=C1[C@@H](N)[C@@H](C)C[C@@H]1C
Product: C=C[C@@H](C)C[C@H](C)C=N
Barrier: 403 ± 3 kJ/mol

Reactant: C=C1[C@@H](N)[C@@H](C)C[C@@H]1C
Product: C=C(C=N)C(C)CCC
Barrier: 408 ± 3 kJ/mol

Reactant: C/C(N)=C(\[O-])C[NH+]=O
Product: C/C(N)=C(\O)CN=O
Barrier: 91 ± 9 kJ/mol

Reactant: C/C(N)=C(\[O-])C[NH+]=O
Product: C/C(N)=C([O-])/C=[NH+]/O
Barrier: 211 ± 9 kJ/mol

Reactant: C#COCCC(=O)SC
Product: C=C=O.C=CC(=O)SC
Barrier: 128 ± 3 kJ/mol

Reactant: C#COCCC(=O)SC
Product: C=C.CSC(=O)C=C=O
Barrier: 235 ± 3 kJ/mol

Reactant: C#COCCC(=O)SC
Product: C#COCCC(=S)OC
Barrier: 270 ± 3 kJ/mol

Reactant: C#COCCC(=O)SC
Product: C#COC/C=C(\O)SC
Barrier: 294 ± 3 kJ/mol

Reactant: Cc1nc(P)co1.O=C(S)CCO
Product: C[C@]12N=C(P)[C@H](O1)O[C@@]2(S)CCO
Barrier: 154 ± 4 kJ/mol

Reactant: Cc1nc(P)co1.O=C(S)CCO
Product: Cc1nc(POC(S)CCO)co1
Barrier: 254 ± 4 kJ/mol

Reactant: Cc1nc(P)co1.O=C(S)CCO
Product: C[C@@H]1N=C(P)[C@@H]([C@H](CO)C(=O)S)O1
Barrier: 259 ± 4 kJ/mol

Reactant: C/N=C(\C)C(=S)C(C)N
Product: CN/C(C)=C(/[S-])C(C)=[NH2+]
Barrier: 138 ± 3 kJ/mol

Reactant: C/N=C(\C)C(=S)C(C)N
Product: C/N=C(\C)[C]S.CC=N
Barrier: 289 ± 3 kJ/mol

Reactant: C/N=C(\C)C(=S)C(C)N
Product: C/N=C(\C)[C@@]1(S)C[C@@H]1N
Barrier: 303 ± 3 kJ/mol

Reactant: CC(N)OC1(CC=S)CC1
Product: CC=N.OC1(CC=S)CC1
Barrier: 208 ± 3 kJ/mol

Reactant: CC(N)OC1(CC=S)CC1
Product: C=CN.OC1(CC=S)CC1
Barrier: 218 ± 3 kJ/mol

Reactant: CC(N)OC1(CC=S)CC1
Product: CC(N)OC1(/C=C/S)CC1
Barrier: 272 ± 3 kJ/mol

Reactant: CC(N)OC1(CC=S)CC1
Product: C=CS.CC(N)OC1=CC1
Barrier: 276 ± 3 kJ/mol

Reactant: CC(N)OC1(CC=S)CC1
Product: CC/C(=C\C=S)OC(C)N
Barrier: 310 ± 9 kJ/mol

Reactant: CC(N)OC1(CC=S)CC1
Product: C=COC1(CC=S)CC1.N
Barrier: 319 ± 3 kJ/mol

Reactant: CC(N)OC1(CC=S)CC1
Product: CC(N)O.S=CCC1=CC1
Barrier: 350 ± 3 kJ/mol

Reactant: CC(N)OC1(CC=S)CC1
Product: C.N=COC1(CC=S)CC1
Barrier: 377 ± 3 kJ/mol